Loss of hydrogen fluoride, calculated (gas phase, no zero-point energy; products apart, ions in contact; closed-shell steps only; machine-learned potential)

barrier, reaction energy in kcal/mol
C[C@]12C[C@H]1NN2F>>C[C@]12C[C@H]1N=N2.F  22.4 ± 0.5  -23.1 ± 0.5
O[C@]1(F)COC[C@@H]1Cl>>F.O=C1COCC1Cl  44.9 ± 0.6  11.3 ± 0.6
O=C(/C=C(\[O-])CC(F)(F)F)CCl>>F.O=C1CC(F)(F)C1/C([O-])=C\Cl  88.4 ± 0.8  30.8 ± 0.8
CC(C)(C)CC(=O)F>>CC(C)(C)C=C=O.F  60.5 ± 0.6  31.8 ± 0.6
N=CSC(=O)C(O)F>>F.N=CSC(=O)C=O  23.2 ± 0.6  12.1 ± 0.6
NC/C(F)=C\C=O>>F.NCC#CC=O  77.7 ± 0.5  30.2 ± 0.5
C[C@H]1O[C@](C)(Cl)C[C@@]1(F)N=O>>CC1=C(N=O)CC(C)(Cl)O1.F  70.3 ± 0.8  2.8 ± 0.8
OC(Cl)C(F)(F)F>>F.OC(Cl)=C(F)F  83.4 ± 0.5  36.6 ± 0.5
CCC(=O)F>>F.O=C1CC1  86.5 ± 0.3  53.6 ± 0.4
C=C[C@H]1PCN[C@H](CF)C1=C>>C=CC1PCNC(=C)C1=C.F  64.0 ± 0.8  5.1 ± 0.8
O=C(F)CC1CCC1>>F.O=C=CC1CCC1  61.8 ± 0.6  32.0 ± 0.6
O=C(F)COc1ccccc1>>F.O=C=COc1ccccc1  64.7 ± 0.8  38.6 ± 0.8
CC(N)/C(F)=C/F>>CC(N)=C=CF.F  82.0 ± 0.5  19.1 ± 0.5
CCCC(=O)F>>CCC=C=O.F  62.1 ± 0.4  32.9 ± 0.4
CC(F)(C=O)NN>>C=C(C=O)NN.F  39.7 ± 0.5  17.4 ± 0.5